Isomers, calculated energies in kcal/mol (gas phase, electronic energies; best shapes found)

| isomer | energy |
|---|---|
| C=C=C=C1NC(=O)N=C1C | 0.0 |
| C=C=C=C(N=C=O)C(C)=N | 15.0 ± 0.7 |
| C=C=C=C(N)C(=C)N=C=O | 18.8 ± 0.7 |

| isomer | energy |
|---|---|
| C[C@H]1C[C@@H](S)[C@H]([SiH3])[Si@@H]1C | 0.0 |
| CC(C)[Si@H](C)[C@@H]([SiH3])C=S | 10.7 ± 0.6 |
| CC(C)[Si@H](C)[C@H]([SiH3])C=S | 10.9 ± 0.6 |
| CC(C)[SiH](C)/C([SiH3])=C/S | 12.9 ± 0.6 |

| isomer | energy |
|---|---|
| OCn1ncnc1O | 0.0 |
| OCn1cnnc1O | 9.3 ± 0.6 |
| OCC1(O)N=CN=N1 | 33.2 ± 0.6 |
| [N-]=[N+]=C/N=C(\O)CO | 44.6 ± 0.6 |

| isomer | energy |
|---|---|
| C[C@H]1COCC[C@H]1C=O | 0.0 |
| CC1COCC/C1=C/O | 7.2 ± 0.4 |
| C/C=C(/C=O)CCOC | 16.0 ± 0.4 |
| C=C(C)/C(=C\O)CCO | 17.6 ± 0.4 |
| C/C=C(\C=O)CCOC | 20.0 ± 0.4 |

| isomer | energy |
|---|---|
| O=C1OCC(=S)/C(=C/F)O1 | 0.0 |
| O=CO/C(=C\F)C(=S)C=O | 10.1 ± 0.7 |
| C=C1SOC(=O)O/C1=C\F | 18.0 ± 0.7 |
| O=C1OCC(=C=CF)SO1 | 30.3 ± 0.7 |

| isomer | energy |
|---|---|
| CO[SiH2]C(C)C(=O)OC | 0.0 |
| COC(=O)C(OC)[SiH2]C | 33.4 ± 0.6 |
| CO/C=C(/OC)O[SiH2]C | 37.7 ± 0.6 |

| isomer | energy |
|---|---|
| CC(=N)CCC=N | 0.0 |
| CC1=NNCCC1 | 5.8 ± 0.5 |
| C=N/N=C(/C)CC | 19.9 ± 0.5 |
| C=C1CCCNN1 | 20.9 ± 0.5 |
| C=CCC(C)N=N | 31.3 ± 0.5 |
| [CH2-][NH+]1CCC(C)=N1 | 76.0 ± 0.5 |
| CC1=N[NH2+]C[CH-]C1 | 78.7 ± 0.5 |

| isomer | energy |
|---|---|
| CN(C)C1=NCC(C)(C)NN1 | 0.0 |
| CN(C)C1=NCNNC1(C)C | 12.7 ± 0.8 |
| C=NC1(N(C)C)NNC1(C)C | 36.2 ± 0.8 |

| isomer | energy |
|---|---|
| C[C@]1(S)N=CC(=S)C[C@@]1(Cl)Br | 0.0 |
| CC1=C(Cl)CC(=S)CN1SBr | 0.4 ± 0.8 |
| CC1=[N+]([S-])CC(=S)CC1(Cl)Br | 12.2 ± 0.8 |
| C[C@]12SN1CC(=S)C[C@@]2(Cl)Br | 14.9 ± 0.8 |
| C[C@]12SN1C=C(S)C[C@@]2(Cl)Br | 16.1 ± 0.8 |

| isomer | energy |
|---|---|
| CC1(C)CC(S)=CC1=N | 0.0 |
| CC1(C)CC(=S)CC1=N | 4.0 ± 0.6 |
| CC(=S)CC(C)(C)C#N | 4.3 ± 0.6 |
| CC1(C)C=C(S)CC1=N | 5.6 ± 0.6 |
| CC1(C)C=C([S-])CC1=[NH2+] | 33.5 ± 0.6 |